Computed reactant, transition state and product (gas phase, no zero-point energy; ±2 kJ/mol)

ClC1=CCCOC1 → C=CC(=C)Cl.C=O (retro-[4+2] cycloaddition)

Reactant (Å):
Cl -0.771 2.787 -0.993
C -0.349 1.233 -0.354
C 0.900 0.923 -0.019
C 1.220 -0.462 0.465
C 0.078 -1.404 0.126
O -1.163 -0.853 0.534
C -1.500 0.281 -0.230
H 1.686 1.660 -0.103
H 1.394 -0.454 1.542
H 2.139 -0.815 -0.006
H 0.175 -2.353 0.646
H 0.059 -1.596 -0.953
H -2.329 0.771 0.279
H -1.841 -0.009 -1.233

Transition state (Å), 228 kJ/mol above it:
Cl -0.723 2.519 -1.518
C -0.447 1.348 -0.264
C 0.858 0.897 -0.065
C 1.101 -0.268 0.659
C 0.111 -1.560 -0.444
O -1.129 -1.264 -0.436
C -1.512 0.665 0.266
H 1.640 1.311 -0.688
H 0.490 -0.494 1.521
H 2.123 -0.615 0.728
H 0.442 -2.378 0.202
H 0.671 -1.464 -1.379
H -1.418 0.173 1.218
H -2.511 0.843 -0.097

Product (Å), at +122 kJ/mol:
Cl -0.261 2.951 -1.420
C -0.322 1.488 -0.475
C 0.985 1.056 0.033
C 1.149 0.353 1.156
C -0.173 -2.429 -0.413
O -0.839 -2.371 0.591
C -1.490 0.873 -0.283
H 1.844 1.355 -0.554
H 0.312 0.077 1.782
H 2.134 0.043 1.472
H 0.522 -3.262 -0.594
H -0.232 -1.651 -1.189
H -1.526 -0.052 0.275
H -2.406 1.283 -0.679

Bond lengths, start to saddle to product (Å; atoms in order): C4-C5 1.52, 1.97, 3.46; O6-C7 1.41, 2.09, 3.42


CSC(=S)[C@@H](C)[C@@H]1CO1 → C/C=C(/SC)SCC=O

Reactant (Å):
C 0.097 -0.839 2.835
S -1.186 0.361 2.416
C -0.925 0.805 0.762
S -1.911 1.944 0.130
C 0.127 0.089 -0.054
C -0.497 -1.149 -0.700
C 0.762 1.029 -1.056
C 0.475 1.017 -2.483
O 1.676 0.421 -1.969
H 1.087 -0.396 2.788
H -0.114 -1.122 3.864
H 0.042 -1.725 2.208
H 0.935 -0.237 0.603
H 0.226 -1.619 -1.364
H -1.384 -0.869 -1.267
H -0.798 -1.868 0.059
H 1.123 1.958 -0.627
H -0.247 0.315 -2.878
H 0.622 1.921 -3.055

Transition state (Å), 136 kJ/mol above it:
C -0.067 -0.683 2.857
S -1.195 0.561 2.199
C -0.789 0.682 0.540
S -1.659 1.768 -0.370
C 0.320 -0.095 -0.101
C -0.187 -1.372 -0.767
C 0.931 0.881 -1.152
C -0.147 1.393 -2.005
O 1.592 0.388 -2.216
H 0.954 -0.314 2.882
H -0.410 -0.860 3.873
H -0.131 -1.606 2.290
H 1.075 -0.352 0.641
H 0.613 -1.749 -1.404
H -1.058 -1.175 -1.388
H -0.462 -2.126 -0.030
H 1.446 1.684 -0.598
H -0.703 0.653 -2.556
H -0.012 2.351 -2.488

Product (Å), at -62 kJ/mol:
C 0.526 -0.348 2.944
S -0.291 0.934 1.989
C -0.666 0.103 0.492
S -1.534 1.197 -0.604
C -0.340 -1.157 0.169
C -0.678 -1.841 -1.116
C 1.002 2.018 -1.160
C -0.232 1.484 -1.834
O 2.067 1.453 -1.196
H 1.450 -0.663 2.461
H 0.761 0.099 3.906
H -0.132 -1.201 3.096
H 0.234 -1.734 0.883
H 0.210 -1.949 -1.742
H -1.432 -1.290 -1.674
H -1.057 -2.844 -0.920
H 0.864 2.955 -0.595
H 0.002 0.578 -2.385
H -0.645 2.239 -2.507

Bond lengths, start to saddle to product (Å; atoms in order): C5-C7 1.51, 1.56, 3.69; C8-O9 1.44, 2.02, 2.39; S4-C8 3.66, 2.26, 1.81